Calculated reactions, lowest barriers found (gas phase, electronic energies; reactants and products apart)

reaction, barrier, reaction energy (kcal/mol)
CB1CC[C@](N)(C=O)[C@@H]1CO>>C=C[C@](N)(C=O)[C@@H](BC)CO  49.5 ± 0.8  32.1 ± 0.8
CB1CC[C@](N)(C=O)[C@@H]1CO>>C=C1B(C)CCC1(N)C=O.O  53.3 ± 0.8  8.4 ± 0.8
C=NCCC(=O)CC>>C/C=C1/CCNCO1  46.0 ± 0.6  1.6 ± 0.6
C=NCCC(=O)CC>>C=NCOC(=C)CC  46.9 ± 0.6  18.6 ± 0.6
C=NCCC(=O)CC>>CCC1=CCNCO1  50.7 ± 0.6  -1.0 ± 0.6
C=NCCC(=O)CC>>C=NC/C=C(/O)CC  69.1 ± 0.6  13.6 ± 0.6
C=NCCC(=O)CC>>C=NCC/C(O)=C\C  70.5 ± 0.6  10.7 ± 0.6
C=NCCC(=O)CC>>CCC1CC=NCO1  73.1 ± 0.6  -2.5 ± 0.6
C=NCCC(=O)CC>>CCC1(O)C=NCC1  78.9 ± 0.6  -6.5 ± 0.6
CCC#CC(C)OPC>>CC=C=CCC.CP=O  30.3 ± 0.6  6.8 ± 0.6
CCC#CC(C)OPC>>CC/C=C1\C(C)OP1C  49.3 ± 2.1  -20.3 ± 0.6
CCC#CC(C)OPC>>C=P.CCC#CC(C)O  62.0 ± 0.6  36.1 ± 0.6
CCC#CC(C)OPC>>CC=C=C=CC.CPO  72.7 ± 0.6  21.3 ± 0.7
CC1=CN(N)C[C@H](C)[C@H]1S>>C[C@H]1C[N+](N)=C[C@@H](C)[C@@H]1[S-]  42.4 ± 0.7  30.6 ± 0.7
CC1=CN(N)C[C@H](C)[C@H]1S>>CCCN(N)/C=C(/C)C=S  80.9 ± 0.7  17.8 ± 0.7
CC1=CN(N)C[C@H](C)[C@H]1S>>CC1=CN(N)CC(C)[CH-][SH+]1  102.5 ± 2.1  68.1 ± 0.7
C/N=N\C(=N\SN)C(=S)Cl>>C=N/N=C(\NSN)C(=S)Cl  30.4 ± 0.7  -17.4 ± 0.7
N/C(O)=N\CO.O=CCC#CF>>NC(=O)N(CO)C(O)CC#CF  -2.4 ± 0.8  -32.9 ± 0.8
N/C(O)=N\CO.O=CCC#CF>>CC#CF.N/C(O)=N\COC=O  64.2 ± 0.8  -15.1 ± 0.8
CC1=C[C@H]2C[C@@]12F>>CC1=C(F)CC=C1  23.7 ± 2.1  -48.0 ± 0.5
CC1=C[C@H]2C[C@@]12F>>C[C@]12C=C[C@@]1(F)C2  27.9 ± 0.5  1.9 ± 0.5
CC1=C[C@H]2C[C@@]12F>>CC1=C(F)[C@@H]2C[C@H]12  30.8 ± 0.5  -5.3 ± 0.5
CC1=C[C@H]2C[C@@]12F>>C=C1CC(C)=C1F  60.6 ± 2.1  -24.3 ± 0.5
CC1=C[C@H]2C[C@@]12F>>C=C1C=CC1(C)F  62.4 ± 2.1  -22.5 ± 0.5
C=C1CSN1C>>CN=C1CSC1  32.4 ± 2.0  -16.9 ± 0.4